Calculated reaction energies (gas phase, no zero-point energy; reactants and products apart; closed-shell steps only; from a machine-learned potential)

From NOCC#CC(F)Cl
→ C=C=CC(F)Cl.N=O: ΔE = 18 ± 1 kcal/mol
→ NOCC(Cl)=C=CF: ΔE = 2 ± 1 kcal/mol
→ Cl.NOC=C=C=CF: ΔE = 23 ± 1 kcal/mol
→ NOCC(F)=C=CCl: ΔE = 1 ± 1 kcal/mol
→ NOCC1=C(Cl)C1F: ΔE = 10 ± 1 kcal/mol
From C/C=C(\O)C(S)CBr
→ CC[C@@]1(O)S[C@H]1CBr: ΔE = -3 ± 1 kcal/mol
→ CC[C@@]1(O)S[C@@H]1CBr: ΔE = -3 ± 1 kcal/mol
→ C/C=C(O)/C=C/Br.S: ΔE = 19 ± 1 kcal/mol
→ CCC(=O)C(S)CBr: ΔE = -11 ± 1 kcal/mol
→ CC=C=C(S)CBr.O: ΔE = 27 ± 1 kcal/mol
→ CC=C=O.SCCBr: ΔE = 19 ± 1 kcal/mol
From C=C(C)C1=NOCO1
→ CC1=C2OCON2C1: ΔE = 42 ± 1 kcal/mol
→ C=C(C)/C=N/OC=O: ΔE = -5 ± 1 kcal/mol
→ C=C(C)[C-]1NOC=[O+]1: ΔE = 61 ± 2 kcal/mol
From CP(C)NC(=S)NCCl
→ CP(C)/N=C(/S)NCCl: ΔE = 15 ± 1 kcal/mol
→ CP(C)NC1=NCS1.Cl: ΔE = 28 ± 1 kcal/mol
→ CP(C)SC(=N)NCCl: ΔE = 7 ± 1 kcal/mol
→ CP(C)N/C(S)=N\CCl: ΔE = 15 ± 1 kcal/mol
→ CP(C)[NH2+]/C([S-])=N/CCl: ΔE = 32 ± 1 kcal/mol
→ CP(C)/N=C(\[S-])[NH2+]CCl: ΔE = 31 ± 1 kcal/mol
→ C=PC.N=C(S)NCCl: ΔE = 50 ± 1 kcal/mol
From C=NSC(C)C1(C#N)CC1
→ C=CC1(C#N)CC1.CN=S: ΔE = 43 ± 2 kcal/mol
→ C=NSC1CN[C]C12CC2: ΔE = 37 ± 1 kcal/mol
From C/C(O)=[NH+]/C1=CCC1
→ C[C@@]1(O)[NH+]=C2CC[C@@H]21: ΔE = 31 ± 1 kcal/mol
→ C=C(O)[NH+]=C1CCC1: ΔE = 6 ± 1 kcal/mol
→ CC(=[OH+])N=C1CCC1: ΔE = 3 ± 1 kcal/mol
→ CCC=C=NC(C)=[OH+]: ΔE = 15 ± 1 kcal/mol
From C/N=C(\F)C(C)(S)NN
→ C/N=C(\F)C(C)([S-])[NH2+]N: ΔE = 12 ± 1 kcal/mol
→ C/N=C([S-])/C(C)=[NH+]/N.F: ΔE = 10 ± 1 kcal/mol
→ C/N=C1\NNC1(C)S.F: ΔE = 17 ± 1 kcal/mol
→ C=C(S)/C(F)=N/C.NN: ΔE = 20 ± 1 kcal/mol
From BCC(=C)CCl.O=C(F)CF
→ C=C(CCl)CBOC(F)CF: ΔE = -46 ± 1 kcal/mol
→ BO/C(F)=C/F.C=C(C)CCl: ΔE = -2 ± 1 kcal/mol
→ BCC(CCl)CO/C(F)=C/F: ΔE = 15 ± 1 kcal/mol
From C=C(O)N1CC(=S)C1O
→ C/C(O)=N/CC(=S)C=O: ΔE = -22 ± 1 kcal/mol
→ O/C=C1\CN=C(O)CS1: ΔE = -31 ± 1 kcal/mol
→ C/C(O)=N\CC(=S)C=O: ΔE = -24 ± 1 kcal/mol
→ C=C1SCC(O)=NC1O: ΔE = -33 ± 1 kcal/mol
→ C=C(O)NCC(=S)C=O: ΔE = -12 ± 1 kcal/mol
→ CC(=O)N1CC(=S)C1O: ΔE = -22 ± 1 kcal/mol
From CN(O)C(C)(C)NS
→ CC(C)=N.CN(O)S: ΔE = 17 ± 1 kcal/mol
→ C=NC(C)(C)NS.O: ΔE = -19 ± 1 kcal/mol
→ C=C(C)N(C)O.NS: ΔE = 22 ± 1 kcal/mol
From CC1=C(F)C2CN2C1
→ CC1C=NCC=C1F: ΔE = -21 ± 1 kcal/mol
→ CC1CN=CC=C1F: ΔE = -22 ± 1 kcal/mol
→ CC1=C(F)C(C)N=C1: ΔE = -24 ± 1 kcal/mol
From NC(=S)NF
→ N/C(S)=N\F: ΔE = 4 ± 1 kcal/mol
→ N=C(S)NF: ΔE = 16 ± 1 kcal/mol
→ [NH3+]/C([S-])=N/F: ΔE = 25 ± 1 kcal/mol
→ N=C(N)SF: ΔE = -23 ± 1 kcal/mol
→ N=C([S-])[NH2+]F: ΔE = 34 ± 1 kcal/mol
→ NNC(F)=S: ΔE = -20 ± 1 kcal/mol